[1,3] hydrogen shift: 15 computed examples (gas phase, no zero-point energy; closed-shell steps only)

barrier, reaction energy in kcal/mol
- CC1C=C(N)N(C)C1 → CC1CC(=N)N(C)C1: 61 ± 1, -13 ± 1
- COC(=O)C(F)Cl → CO/C(O)=C(\F)Cl: 75 ± 1, 30 ± 1
- C[C+](C)CCO → CC(C)CC=[OH+]: 12 ± 1, -6 ± 1
- C[C@@H]1CN(C)[C@H](O)C(O)=N1 → C[C@@H]1CN(C)[C@H](O)C(=O)N1: 35 ± 1, -12 ± 1
- O=C1N=C=CNC1=S → O=C1N=C=CN=C1S: 25 ± 2, -19 ± 2
- CCN(C)O/N=C(/O)Cl → CCN(C)ONC(=O)Cl: 40 ± 1, -14 ± 1
- CCC(=N)C1CCSC1 → CC/C(N)=C1/CCSC1: 69 ± 1, 2 ± 1
- CS[C@@H]1[C@@H](N=O)[C@]1(C)S → CS[C@@H]1/C(=N/O)[C@]1(C)S: 64 ± 1, 0 ± 1
- N#CN(O)CC=O → N#CN(O)/C=C/O: 70 ± 1, 9 ± 1
- C[BH2-]OC(=[NH2+])CC(F)(F)F → C[BH2-][OH+]/C(N)=C\C(F)(F)F: 72 ± 1, 31 ± 1
- NC(=S)[C@@H]1CO[C@@H]1N=O → N=C(S)[C@@H]1CO[C@@H]1N=O: 41 ± 1, 12 ± 1
- O=C1CCC(Br)ON1 → OC1=CCC(Br)ON1: 70 ± 1, 20 ± 1
- N=C1C=CC1=O → N=C1C=C=C1O: 93 ± 1, 64 ± 1
- CNN([SiH3])CC(=O)S → CNN([SiH3])/C=C(/O)S: 69 ± 1, 16 ± 1
- NC1=C=C(O)CNC1 → NC1=CC(=O)CNC1: 21 ± 1, -46 ± 1